Computed reactant, transition state and product (gas phase, electronic energies; ±2 kJ/mol)

C=CCCC(=S)NC → C=CCC/C(S)=N\C ([1,3] hydrogen shift)

19
reactant, positions in Å
C 1.3 1.8 0.9
C 1.1 0.5 1.3
C 1.5 -0.7 0.4
C 0.4 -1.3 -0.3
C -0.1 -0.4 -1.4
S 0.8 -0.1 -2.8
N -1.3 0.1 -1.2
C -2.2 -0.1 -0.1
H 1.8 2.0 0.0
H 0.9 2.6 1.5
H 0.5 0.3 2.1
H 2.3 -0.3 -0.3
H 2.0 -1.4 1.1
H -0.4 -1.7 0.3
H 0.8 -2.2 -0.8
H -1.6 0.7 -2.0
H -2.5 -1.1 -0.0
H -3.1 0.5 -0.3
H -1.8 0.3 0.8

19
transition state, 150 kJ/mol above the reactant
C 1.3 1.8 1.0
C 1.1 0.5 1.3
C 1.6 -0.7 0.5
C 0.4 -1.4 -0.3
C -0.2 -0.5 -1.3
S 0.5 0.1 -2.7
N -1.4 0.1 -1.2
C -2.3 -0.1 -0.1
H 1.8 2.0 0.1
H 0.9 2.6 1.6
H 0.5 0.2 2.2
H 2.3 -0.3 -0.3
H 2.0 -1.4 1.1
H -0.4 -1.7 0.4
H 0.8 -2.3 -0.8
H -1.0 0.7 -2.4
H -2.6 -1.1 -0.0
H -3.2 0.5 -0.3
H -1.9 0.3 0.8

19
product, 49 kJ/mol relative to the reactant
C 1.3 1.8 0.9
C 1.1 0.5 1.2
C 1.5 -0.6 0.4
C 0.3 -1.3 -0.3
C -0.4 -0.4 -1.2
S 0.5 0.0 -2.7
N -1.6 0.1 -1.1
C -2.3 -0.2 0.1
H 1.8 2.1 0.1
H 0.9 2.6 1.6
H 0.5 0.3 2.1
H 2.2 -0.3 -0.3
H 2.0 -1.3 1.0
H -0.4 -1.7 0.4
H 0.7 -2.2 -0.9
H -0.4 0.8 -3.2
H -2.6 -1.3 0.1
H -3.3 0.3 0.0
H -1.8 0.1 1.0

Bond lengths, start to saddle to product (Å; atoms in order): N7–H16 1.01, 1.39, 2.49; S6–H16 2.66, 1.64, 1.34